Partners for C=C=CC(=O)O: lowest calculated barriers found (gas phase, electronic energies; relative to separate molecules; from a machine-learned potential)

| partner | products | barrier (kcal/mol) | reaction energy (kcal/mol) |
|---|---|---|---|
| pyridine | C=C(/C=C(\[O-])O)[n+]1ccccc1 | 11.8 ± 0.9 | -1.3 ± 0.8 |
| cyclopentadiene | C=C1[C@@H](C(=O)O)[C@H]2C=C[C@@H]1C2 | 13.7 ± 0.5 | -38.9 ± 0.5 |
| hydrogen chloride | C=C(Cl)C=C(O)O | 14.8 ± 0.5 | -9.6 ± 0.5 |
| hydrogen fluoride | C=C(F)C=C(O)O | 21.9 ± 0.5 | -7.1 ± 0.5 |
| N,N-dimethylvinylamine | CN(C)C1CC/C1=C\C(=O)O | 39.3 ± 2.1 | -30.1 ± 0.8 |
| formic acid | C#CC(C(=O)O)C(O)O | 39.9 ± 0.4 | 1.4 ± 0.4 |